Loss of methane, calculated (electronic energies, gas phase; products apart, ions in contact; closed-shell steps only; machine-learned potential)

(barrier, reaction energy; kJ/mol)
C=CCC(=O)[S+](C)[BH2-]C | C.C=CCC(=O)SBC | 306 ± 3 | -75 ± 3
CC(C)NC(C)(O)[SiH3] | C.CC(C)/N=C(/O)[SiH3] | 322 ± 9 | 9 ± 2
CC[C@H](P)O[C@](C)(S)CN | C.CCC(P)OC(=S)CN | 371 ± 3 | 25 ± 3
CC(CO)NCS | C.OC/C=N/CS | 365 ± 9 | 65 ± 2
C=CC(C)(C(C)=O)N(C)O | C.C=CC1(C)C(=O)ON1C | 333 ± 3 | 23 ± 3
CC1=C(Cl)P1C | C.C=C1P=C1Cl | 314 ± 2 | 103 ± 2
CNC(C)N(CCl)C(=O)F | C.C/N=C\N(CCl)C(=O)F | 456 ± 3 | 84 ± 3
CCC(=[OH+])[B-](C)(Cl)CC | C.CCB(Cl)C(=O)CC | 120 ± 3 | 11 ± 3
CO[C@]1(C)CCC(=N)[C@@H]1C | C.COC1=CCC(=N)C1C | 475 ± 3 | 68 ± 3
CN(O)C(C)(C)C | C.CC(C)=[N+](C)[O-] | 252 ± 2 | 61 ± 2
COC/[NH+]=C/CP(C)C | C.CP(C)C/C=[NH+]/C=O | 371 ± 3 | 20 ± 3
CC(N)([SiH3])OC[SiH3] | C.N=C([SiH3])OC[SiH3] | 339 ± 9 | 22 ± 2
C#CC(C)(O)CONCC | C.C#CC(=O)CONCC | 396 ± 3 | 63 ± 3
COCC(C[SiH3])NO | C.ONC1CO[SiH2]C1 | 309 ± 2 | -143 ± 2